[1,3] shift of a group, calculated barrier and reaction energy (gas phase, electronic energies; closed-shell steps only)

(barrier, reaction energy; kcal/mol)
CC1=C(Cl)C1(C)N=S>>Cc1nsc(C)c1Cl  17 ± 2  -89 ± 2
C=C1CCNC1SC>>CSCC1=CNCC1  38 ± 1  -2 ± 1
CCC(=C=O)C(C)P>>C/C=C(/CC)C(=O)P  38 ± 1  -4 ± 1
C#CC(=C)C(=N)Cl>>C#CC(=C=N)CCl  50 ± 1  12 ± 1
C#CC(C)(O)OC>>COC=C=C(C)O  61 ± 1  -2 ± 1
BN(C)C(N)NC>>[BH2-]=NC(N)[NH+](C)C  84 ± 1  32 ± 1